Calculated reactions and barriers (gas phase, no zero-point energy; products apart; closed-shell steps only)

C#C[CH:1](C(=S)CN)[CH:2]=[CH2:3] → C#C[C:1]1(C(=S)CN)[CH2:2][CH2:3]1 (rearrangement): broken C1–H4; formed C1–C3, C2–H4; Ea = 50.6 ± 0.7 kcal/mol; ΔE -2.9 ± 0.6 kcal/mol

NCC(=S)[CH:3](C=[CH2:4])[C:2]#[CH:1] → NCC(=S)[C:3]1=C[CH2:4][CH:1]=[CH:2]1 (rearrangement): broken C3–H5; formed C1–C4, C2–H5; Ea = 56.3 ± 0.6 kcal/mol; ΔE -43.0 ± 0.6 kcal/mol

C#CC(C(=S)C[NH2:3])[CH:1]=[CH2:2] → C#C[C@@H]1C(=S)C[NH:3][C@@H:1]1[CH3:2] (rearrangement): broken N3–H4; formed C1–N3, C2–H4; Ea = 56.9 ± 0.7 kcal/mol; ΔE -17.0 ± 0.6 kcal/mol

NCC(=S)[CH:2](C#[CH:1])[CH:3]=[CH2:4] → NCC(=S)[CH:2]=C=[CH2:1].[CH:3]#[CH:4] (loss of acetylene): broken C2–C3, C4–H5; formed C1–H5; Ea = 65.1 ± 0.6 kcal/mol; ΔE +30.5 ± 0.6 kcal/mol

C=CC(C(=S)C[NH2:3])[C:2]#[CH:1] → C=CC1C(=S)C[NH:3][CH:1]=[CH:2]1 (rearrangement): broken N3–H4; formed C1–N3, C2–H4; Ea = 80.0 ± 0.7 kcal/mol; ΔE -34.5 ± 0.6 kcal/mol


CO[CH:1]([O:2]C)[CH2:3]C(C)C → CO/[CH:1]=[CH:3]/C(C)C.C[OH:2] (loss of methanol): broken C1–O2, C3–H4; formed O2–H4; Ea = 68.8 ± 0.4 kcal/mol; ΔE +20.0 ± 0.4 kcal/mol

CC(C)C[CH:1]([O:2]C)[O:3][CH3:4] → CC(C)C[CH:1]=[O:3].C[O:2][CH3:4] (fragmentation): broken C1–O2, O3–C4; formed O2–C4; Ea = 76.2 ± 0.4 kcal/mol; ΔE +10.8 ± 0.4 kcal/mol

CO[CH:1](CC(C)C)[O:2][CH3:3] → CO[C:1](CC(C)C)=[O:2].[CH4:3] (loss of methane): broken C1–H4, O2–C3; formed C3–H4; Ea = 86.7 ± 2.0 kcal/mol; ΔE -21.5 ± 0.4 kcal/mol

CC(C)C[CH:1]([O:2][CH3:3])[O:4][CH3:5] → CC(C)C[CH:1]=[O:2].[CH4:3].[O:4]=[CH2:5] (fragmentation): broken C1–O4, O2–C3, C5–H6; formed C3–H6; Ea = 94.3 ± 0.4 kcal/mol; ΔE +14.6 ± 0.4 kcal/mol


CC/C=C(\[BH2:1])[CH:2]([NH2:3])[OH:4] → CC/C=C(\[BH2-:1][NH3+:3])[CH:2]=[O:4] (rearrangement): broken C2–N3, O4–H5; formed B1–N3, N3–H5; Ea = 39.3 ± 0.6 kcal/mol; ΔE -28.8 ± 0.6 kcal/mol

B/C(=C\CC)[CH:1]([NH2:2])[OH:3] → B/C(=C\CC)[CH:1]=[O:3].[NH3:2] (loss of ammonia): broken C1–N2, O3–H4; formed N2–H4; Ea = 42.1 ± 0.6 kcal/mol; ΔE +7.2 ± 0.6 kcal/mol

B/C(C(O)[NH2:2])=[CH:1]\CC → [BH2-]=C1[C@H](O)[NH2+:2][C@H:1]1CC (ring closure (ring of 4)): formed C1–N2; Ea = 44.9 ± 0.6 kcal/mol; ΔE +30.7 ± 0.6 kcal/mol

B/C(=C\CC)[CH:1]([NH2:2])[OH:3] → B/C(=C\CC)[CH:1]=[NH:2].[OH2:3] (loss of water): broken C1–O3, N2–H4; formed O3–H4; Ea = 51.5 ± 0.6 kcal/mol; ΔE +10.2 ± 0.6 kcal/mol